Loss of chloromethane, calculated (gas phase, electronic energies; products apart; closed-shell steps only)

barrier, reaction energy in kcal/mol
C=C(C)CSCCl | C=C(C)C=S.CCl | 77.3 ± 2.1 | 17.8 ± 0.5
CSCSCCl | CCl.CSC=S | 75.0 ± 2.0 | 10.5 ± 0.4
N#CCSCCl | CCl.N#CC=S | 77.0 ± 2.0 | 25.3 ± 0.4
O=C(O)CC1=CC1CCl | CCl.O=C(O)C=C1C=C1 | 85.1 ± 0.6 | 22.9 ± 0.6
CNC(F)CCl | C/N=C/F.CCl | 109.8 ± 0.4 | 20.1 ± 0.4
CNC(F)CCl | C/N=C\F.CCl | 93.9 ± 0.4 | 19.3 ± 0.4